Calculated reactions, lowest barriers found (gas phase, electronic energies; relative to separate molecules; products apart, ions in contact; closed-shell steps only)

# CCSC(C)N(C)CC
→ C=CN(C)CC.CCS: reaction energy 80 ± 3 kJ/mol, activation energy 181 ± 3 kJ/mol
→ CCN(C)C(C)CCS: reaction energy 6 ± 3 kJ/mol, activation energy 336 ± 3 kJ/mol


# COCC(C)=[NH2+]
→ C/[O+]=C/C(C)N: reaction energy 125 ± 2 kJ/mol, activation energy 149 ± 2 kJ/mol  ([1,2] hydrogen shift)
→ C[OH+]CC(C)=N: reaction energy 187 ± 2 kJ/mol, activation energy 232 ± 2 kJ/mol  ([1,4] hydrogen shift)
→ C/[NH+]=C(/C)CO: reaction energy -6 ± 2 kJ/mol, activation energy 283 ± 2 kJ/mol
→ C=C(C)[NH3+].C=O: reaction energy 54 ± 2 kJ/mol, activation energy 297 ± 2 kJ/mol  (loss of formaldehyde)
→ C.CC(=[NH2+])C=O: reaction energy 63 ± 2 kJ/mol, activation energy 382 ± 3 kJ/mol  (loss of methane)


# C=CC1=C(C)C1COC
→ C/C=C1C(C)=C/1COC: reaction energy 23 ± 2 kJ/mol, activation energy 272 ± 2 kJ/mol  ([1,5] hydrogen shift)
→ C=CC(C=C)=CCOC: reaction energy -94 ± 2 kJ/mol, activation energy 288 ± 2 kJ/mol
→ COC[C@H]1C2=CC[C@@]21C: reaction energy 193 ± 2 kJ/mol, activation energy 311 ± 2 kJ/mol  (ring closure (ring of 4))
→ COCC/C=C1C=C\1C: reaction energy 35 ± 2 kJ/mol, activation energy 369 ± 2 kJ/mol  ([1,5] shift of a group)


# CC(=[NH2+])CC(=O)O
→ CC(=[NH2+])C=C(O)O: reaction energy 26 ± 2 kJ/mol, activation energy 246 ± 2 kJ/mol  ([1,3] hydrogen shift)
→ C/C(N)=C/C#[O+].O: reaction energy 93 ± 2 kJ/mol, activation energy 274 ± 2 kJ/mol  (loss of water)
→ CC(C)=[NH2+].O=C=O: reaction energy -37 ± 2 kJ/mol, activation energy 274 ± 2 kJ/mol  (loss of carbon dioxide)
→ CC(=N)CC#[O+].O: reaction energy 229 ± 2 kJ/mol, activation energy 297 ± 2 kJ/mol  (loss of water)
→ CC1([NH3+])CC(=O)O1: reaction energy 129 ± 2 kJ/mol, activation energy 343 ± 2 kJ/mol


# CC=C=CN=O.CCC[SiH3]
→ C/C=C\C=N/O[SiH2]CCC: reaction energy -335 ± 3 kJ/mol, activation energy 72 ± 3 kJ/mol  (addition)
→ C/C=C\C(N=O)[SiH2]CCC: reaction energy -168 ± 3 kJ/mol, activation energy 120 ± 3 kJ/mol  (addition)
→ C/C=C(\C=N/O)C([SiH3])CC: reaction energy -200 ± 3 kJ/mol, activation energy 139 ± 3 kJ/mol  (addition)
→ C/C=C(\C=N/O)C(C)C[SiH3]: reaction energy -203 ± 3 kJ/mol, activation energy 178 ± 3 kJ/mol  (addition)


# CON(S)CS.O=C1OCCS1
→ CON(CS)SC1(O)OCCS1: reaction energy 19 ± 4 kJ/mol, activation energy 177 ± 4 kJ/mol  (addition)
→ CON(CS)SC(=O)OCCS: reaction energy -12 ± 4 kJ/mol, activation energy 213 ± 4 kJ/mol


# C=C=C1COP1C
→ C=POCC#CC: reaction energy 21 ± 2 kJ/mol, activation energy 201 ± 2 kJ/mol
→ CP1CC#CCO1: reaction energy 39 ± 2 kJ/mol, activation energy 212 ± 2 kJ/mol  ([1,3] shift of a group)
→ C=C=C=C.CP=O: reaction energy 93 ± 2 kJ/mol, activation energy 220 ± 2 kJ/mol  (retro-[2+2] cycloaddition)
→ C=C=C(CO)P=C: reaction energy 55 ± 2 kJ/mol, activation energy 234 ± 2 kJ/mol
→ C=C=C=PC.C=O: reaction energy 143 ± 2 kJ/mol, activation energy 266 ± 2 kJ/mol  (retro-[2+2] cycloaddition)


# C/C(S)=N/N
→ C/C([SH2+])=N/[NH-]: reaction energy 251 ± 1 kJ/mol, activation energy 259 ± 1 kJ/mol  ([1,4] hydrogen shift)
→ CC(=S)N=N.[H][H]: reaction energy 181 ± 2 kJ/mol, activation energy 273 ± 2 kJ/mol  (loss of hydrogen)
→ C=C(S)NN: reaction energy 64 ± 2 kJ/mol, activation energy 284 ± 1 kJ/mol  ([1,3] hydrogen shift)